[R]COS(=O)(=O)O: computed barriers against R (electronic energies, gas phase; closed-shell steps only; lowest routes found; ±3 kJ/mol)

R = difluoromethyl: O=S(=O)(O)OCC(F)F → O=S1(O)(O)OC1C(F)F

R,barrier / kJ/mol,reaction energy / kJ/mol
fluoro,343,275
chloromethyl,324,245
methylthio,300,243
difluoromethyl,328,257
dimethylamino,324,260
trifluoromethyl,313,274
bromo,320,252
cyano,310,244